Lowest calculated barriers found (gas phase, electronic energies; relative to the pair in contact; products in contact; from a machine-learned potential)

From O=C(F)CC(F)(F)F.[BH4-]
- O=CCC(F)(F)F.[BH3-]F: ΔE -120 ± 3 kJ/mol; activation energy 91 ± 3 kJ/mol
- F.[BH3-]C(=O)CC(F)(F)F: ΔE -99 ± 3 kJ/mol; activation energy 97 ± 3 kJ/mol
- [BH3-]OC(F)CC(F)(F)F: ΔE -115 ± 3 kJ/mol; activation energy 99 ± 3 kJ/mol  (addition)
- BO[C-](F)CC(F)(F)F.[H][H]: ΔE 129 ± 3 kJ/mol; activation energy 314 ± 9 kJ/mol